Easiest reactions found, calculated (electronic energies, gas phase; products apart; closed-shell steps only)

From CC1C/C(=C(/Cl)CCS)O1

| product | reaction energy (kcal/mol) | barrier (kcal/mol) | kind |
|---|---|---|---|
| C=C(Cl)[C@H]1C[C@@H](C)O1.C=S | 32.1 ± 0.7 | 48.3 ± 0.7 |  |
| CC1CC(=C=CCS)O1.Cl | 34.8 ± 0.7 | 79.4 ± 0.7 | loss of hydrogen chloride |

From F[C@]12OC[Si@H]1[Si@@H]2Cl

| product | reaction energy (kcal/mol) | barrier (kcal/mol) | kind |
|---|---|---|---|
| FC1=[O+]C[SiH-][SiH]1Cl | -3.9 ± 2.1 | 4.4 ± 0.5 | ring opening |
| FC1=[O+]C[SiH]1[SiH-]Cl | 11.2 ± 0.5 | 19.5 ± 0.5 | ring opening |
| FC1=[SiH]CO[SiH]1Cl | -51.4 ± 0.5 | 34.7 ± 0.6 |  |
| F[SiH](Cl)C1=[SiH]CO1 | -50.8 ± 0.5 | 49.2 ± 0.5 |  |

From C=C(C)C(CC(C)C)NN

| product | reaction energy (kcal/mol) | barrier (kcal/mol) | kind |
|---|---|---|---|
| C=C(C)C=N.CC(C)CN | -6.4 ± 0.7 | 93.9 ± 2.1 |  |
| C[C@H]1CC(C)(C)C[C@@H]1NN | -16.1 ± 0.7 | 103.7 ± 0.8 |  |

From COCC(C)OC(=O)CCC(=O)O

| product | reaction energy (kcal/mol) | barrier (kcal/mol) | kind |
|---|---|---|---|
| C=CCOC.O=C(O)CCC(=O)O | 20.8 ± 0.5 | 55.9 ± 0.5 |  |
| COCC(C)O.O=C=CCC(=O)O | 40.8 ± 0.5 | 77.8 ± 0.5 |  |
| COCC(C)=O.O=C(O)CC[C]O | 81.3 ± 0.5 | 107.3 ± 0.5 |  |

From N[C@H]1C[C@]1(O)CBr

| product | reaction energy (kcal/mol) | barrier (kcal/mol) | kind |
|---|---|---|---|
| C/C(N)=C(/O)CBr | -14.7 ± 0.5 | 65.1 ± 2.1 |  |
| C=C(O)C(N)CBr | -9.9 ± 0.5 | 69.2 ± 0.5 |  |
| N[C@H]1C[C@@]1(Br)CO | 2.0 ± 0.5 | 69.5 ± 0.7 |  |
| CC(N)C(=O)CBr | -17.4 ± 0.5 | 70.9 ± 0.5 |  |
| NC1C=C1CBr.O | 38.7 ± 0.5 | 85.5 ± 0.5 | loss of water |

From C=C1C[C@H]2C[C@@]2(O)[C@@H]1N

| product | reaction energy (kcal/mol) | barrier (kcal/mol) | kind |
|---|---|---|---|
| C=C1CCCC(=O)C1N | -22.7 ± 0.6 | 50.1 ± 0.7 |  |
| C=C1C[C@@H](C)C(=O)[C@@H]1N | -19.8 ± 0.6 | 69.5 ± 0.7 |  |
| C/C(=C/N)CC1C=C1O | 35.5 ± 0.6 | 76.4 ± 0.7 |  |
| C=C(C)C(N)C1(O)C=C1 | 39.0 ± 0.6 | 76.9 ± 0.6 |  |
| C=C1C=C[C@](C)(O)[C@@H]1N | -12.6 ± 0.6 | 80.3 ± 0.6 |  |
| C=C(CN)CC1CC1=O | 23.9 ± 0.6 | 101.7 ± 0.7 |  |

From C=C=C(N)C(=O)N=N

| product | reaction energy (kcal/mol) | barrier (kcal/mol) | kind |
|---|---|---|---|
| C=CC(N)=C=O.N#N | -54.4 ± 0.6 | 21.6 ± 0.6 | loss of nitrogen |
| C=C=C([NH-])C(O)=[N+]=N | 41.5 ± 2.1 | 43.8 ± 2.1 | [1,4] hydrogen shift |
| C#C/C(N)=C(\O)N=N | 8.6 ± 0.6 | 47.9 ± 0.7 | [1,5] hydrogen shift |
| C=C=C=N.NN=C=O | 23.5 ± 0.6 | 58.8 ± 0.6 |  |

From C[C@H]1O[C@H]2CC=C2CC1=S

| product | reaction energy (kcal/mol) | barrier (kcal/mol) | kind |
|---|---|---|---|
| C[C@H]1O[C@H]2C=C[C@]23C[C@]13S | 15.1 ± 0.7 | 46.8 ± 0.7 |  |
| C/C=C(/S)CC1=CCC1=O | -8.2 ± 0.7 | 59.8 ± 0.7 |  |
| C=COC1CC=C1C[C]S | 63.5 ± 0.7 | 78.8 ± 0.7 |  |